Lowest calculated barriers found (gas phase, no zero-point energy; reactants and products apart; from a machine-learned potential, ±2 kJ/mol)

{"reactant": "C=NOC(O)O[SiH3]", "reactions_kj_mol": [{"product": "C=[NH+][O-].O=CO[SiH3]", "barrier": 88, "reaction_energy": 57}, {"product": "C=NO.O=CO[SiH3]", "barrier": 192, "reaction_energy": 11}, {"product": "CN1OC(O)O[SiH2]1", "barrier": 192, "reaction_energy": -84}, {"product": "CN=O.O=CO[SiH3]", "barrier": 201, "reaction_energy": 65}, {"product": "C#N.OC(O)O[SiH3]", "barrier": 253, "reaction_energy": -111, "type": "loss of hydrogen cyanide"}]}

{"reactant": "OC1=CCOP1.[O+]#CC1(O)[BH2-]C1", "reactions_kj_mol": [{"product": "BC/C(O)=C(/O)OC1=CCOP1", "barrier": 137, "reaction_energy": -78}]}

{"reactant": "CCCSC(O)=C=NO", "reactions_kj_mol": [{"product": "CCCSC(=O)C#N.O", "barrier": 65, "reaction_energy": -258, "type": "loss of water"}, {"product": "CCCSC(=O)/C=N/O", "barrier": 131, "reaction_energy": -161, "type": "[1,3] hydrogen shift"}, {"product": "C=CC.O/N=C/C(O)=S", "barrier": 149, "reaction_energy": -46, "type": "loss of propene"}, {"product": "CCCS/C(O)=C/N=O", "barrier": 163, "reaction_energy": -68, "type": "[1,3] hydrogen shift"}]}